Computed reactions, easiest found (gas phase, no zero-point energy; products apart; closed-shell steps only; from a machine-learned potential)

Reactant: O=C(S)C1(C=S)CCOC1
Product: O=C=S.S/C=C1/CCOC1
Barrier: 112 ± 3 kJ/mol
Reaction energy: -36 ± 3 kJ/mol

Reactant: O=C(S)C1(C=S)CCOC1
Product: OC(=S)C1(C=S)CCOC1
Barrier: 131 ± 3 kJ/mol
Reaction energy: 9 ± 3 kJ/mol

Reactant: O=C(S)C1(C=S)CCOC1
Product: C=S.O=C(S)C1=COCC1
Barrier: 200 ± 3 kJ/mol
Reaction energy: 76 ± 3 kJ/mol

Reactant: O=C(S)C1(C=S)CCOC1
Product: C1CC2(CO1)CS2.O=C=S
Barrier: 227 ± 9 kJ/mol
Reaction energy: -39 ± 3 kJ/mol

Reactant: O=C(S)C1(C=S)CCOC1
Product: C=CC(C=S)(CO)C(=O)S
Barrier: 342 ± 3 kJ/mol
Reaction energy: 41 ± 3 kJ/mol


Reactant: C=C/C(=C\O)OC(C)C
Product: C/C=C(\C=O)OC(C)C
Barrier: 113 ± 2 kJ/mol
Reaction energy: -39 ± 2 kJ/mol

Reactant: C=C/C(=C\O)OC(C)C
Product: C=C/C(O)=C\O.C=CC
Barrier: 278 ± 2 kJ/mol
Reaction energy: 78 ± 2 kJ/mol

Reactant: C=C/C(=C\O)OC(C)C
Product: CC(C)OC1(C=O)CC1
Barrier: 279 ± 9 kJ/mol
Reaction energy: -6 ± 2 kJ/mol

Reactant: C=C/C(=C\O)OC(C)C
Product: C=C(C)O/C(=C/O)CC
Barrier: 293 ± 2 kJ/mol
Reaction energy: -5 ± 2 kJ/mol

Reactant: C=C/C(=C\O)OC(C)C
Product: CC1CCC/C(=C\O)O1
Barrier: 434 ± 2 kJ/mol
Reaction energy: -76 ± 2 kJ/mol


Reactant: OCC#COCO
Product: C=O.O=C=CCO
Barrier: 100 ± 1 kJ/mol
Reaction energy: -64 ± 1 kJ/mol

Reactant: OCC#COCO
Product: C=O.OC#CCO
Barrier: 209 ± 1 kJ/mol
Reaction energy: 70 ± 1 kJ/mol

Reactant: OCC#COCO
Product: C=C=C(O)OCO
Barrier: 255 ± 1 kJ/mol
Reaction energy: -54 ± 1 kJ/mol


Reactant: CC(=O)OCSC(C)F
Product: C=CF.CC(=O)OCS
Barrier: 300 ± 3 kJ/mol
Reaction energy: 103 ± 3 kJ/mol

Reactant: CC(=O)OCSC(C)F
Product: C=O.CC(F)=S.CC=O
Barrier: 319 ± 3 kJ/mol
Reaction energy: 207 ± 3 kJ/mol

Reactant: CC(=O)OCSC(C)F
Product: C=C=O.CC(F)SCO
Barrier: 331 ± 3 kJ/mol
Reaction energy: 156 ± 3 kJ/mol

Reactant: CC(=O)OCSC(C)F
Product: C[C@]1(O)OCS[C@]1(C)F
Barrier: 351 ± 3 kJ/mol
Reaction energy: 10 ± 3 kJ/mol

Reactant: CC(=O)OCSC(C)F
Product: C=S.CC(=O)OC(C)F
Barrier: 358 ± 3 kJ/mol
Reaction energy: 79 ± 3 kJ/mol


Reactant: C[C@]1(O)C(N=O)=C(Cl)[C@@H]1F
Product: C/C(O)=C(N=O)\C(Cl)=C\F
Barrier: 102 ± 9 kJ/mol
Reaction energy: -61 ± 9 kJ/mol

Reactant: C[C@]1(O)C(N=O)=C(Cl)[C@@H]1F
Product: CC(=O)C(F)C(Cl)=C=NO
Barrier: 139 ± 9 kJ/mol
Reaction energy: -42 ± 9 kJ/mol

Reactant: C[C@]1(O)C(N=O)=C(Cl)[C@@H]1F
Product: CC1(O)C(F)=C(Cl)/C1=N/O
Barrier: 316 ± 9 kJ/mol
Reaction energy: -56 ± 9 kJ/mol


Reactant: C/C=C/OC(C[SiH3])CN(C)C
Product: CCC=O.CN(C)C/C=C/[SiH3]
Barrier: 191 ± 3 kJ/mol
Reaction energy: 34 ± 3 kJ/mol

Reactant: C/C=C/OC(C[SiH3])CN(C)C
Product: C/C=C/OC(C)C[SiH2]N(C)C
Barrier: 339 ± 3 kJ/mol
Reaction energy: -103 ± 3 kJ/mol